[R]CN=C=O with hydroxylamine (addition): calculated barriers for 7 substituents R (electronic energies, gas phase; relative to separate molecules; closed-shell steps only; lowest routes found; ±0.03 eV)

R = 2-thienyl: NO.O=C=NCc1cccs1 → ON/C(O)=N\Cc1cccs1

R,barrier relative to R = H / eV,reaction energy / eV
oxiranyl,-0.29,-0.29
trifluoromethoxy,-0.19,-0.31
carboxymethyl,-0.33,-0.13
H,0.00,-0.13
trimethylsilyl,-0.08,-0.16
mercapto,-0.15,-0.27
2-thienyl,-0.09,-0.14
(R = H: 1.75 eV)